Calculated reaction energies (gas phase, no zero-point energy; products apart; closed-shell steps only; from a machine-learned potential, ±0.6 kcal/mol)

Start: C[C@@H]1C(=N)C=C[C@@H]1O
  C/C=C(N)/C=C\C=O   ΔE 8.5 kcal/mol
  CC1=C(N)C=CC1O   ΔE 3.7 kcal/mol
  CC1C(N)=CC=C1O   ΔE 1.3 kcal/mol
  C=CC(=N)C(C)C=O   ΔE 9.8 kcal/mol

Start: CN(C#CCO)C(=O)F
  C=C=C(O)N(C)C(=O)F   ΔE -8.2 kcal/mol
  C=[N+](/[C-]=C/CO)C(=O)F   ΔE 42.2 kcal/mol
  CN(/C=C1\CO1)C(=O)F   ΔE 1.5 kcal/mol

Start: CCC#COC(C)C=N
  C/C=C/NC(=C=O)CC   ΔE -25.8 kcal/mol
  C=CC=N.CCC=C=O   ΔE -14.4 kcal/mol
  CC=C=N.CCC=C=O   ΔE -7.2 kcal/mol
  CCC(=C=O)[C@@H]1N[C@H]1C   ΔE -23.8 kcal/mol
  C=CC=N.CCC#CO   ΔE 15.1 kcal/mol

Start: C=C[C@@]1(CN)[C@H](C)CC1(C)C
  C=C(C)CC(C)/C(=C/C)CN   ΔE -2.8 kcal/mol

Start: CO[C@@H]1C(N)[C@H]1OC
  CO/C=C/C(N)OC   ΔE -16.8 kcal/mol
  CO[C-]1[C@@H]([NH3+])[C@H]1OC   ΔE 62.7 kcal/mol
  COC/C(=C/N)OC   ΔE -14.3 kcal/mol
  CO.COC1C=C1N   ΔE 27.9 kcal/mol

Start: C=C1[C@@H](C)[C@@]1(C)C(C)=N
  C=CC(=C)/C(C)=C(/C)N   ΔE -14.8 kcal/mol
  C=C/C(C)=C(\C)C(C)=N   ΔE -17.5 kcal/mol